Easiest reactions found, calculated (gas phase, electronic energies; reactants and products apart)

product, barrier, reaction energy (kcal/mol)

From C=C(OC)N(C)N(C)CC
C/C=N/C.C/N=C(/C)OC	35 ± 1	-18 ± 1
C/N=C(/C)OC.C=NCC	41 ± 1	-14 ± 1
COC1(C)CCN(C)N1C	78 ± 1	-15 ± 1
C=C(OC)N(C)CNCC	86 ± 2	-23 ± 1


From C=C1CCBO1.CC1(NO)NO1
C[C@]1(N(O)[C@@]2(C)NO2)CCBO1	40 ± 1	-23 ± 1


From CN1CC1[SiH3].NSC(=O)O
CN1C[C@H]1[SiH2]O[C@@H](O)SN	20 ± 1	-25 ± 1
CN1C[C@H]1[SiH2]O[C@H](O)SN	41 ± 1	-25 ± 1
CN1CC1[SiH2]OC(=O)SN.[H][H]	44 ± 1	-19 ± 1
CN1CC1[SiH2]O.NSC=O	46 ± 1	-23 ± 1
CN1CC1[SiH2]SN.O=CO	54 ± 1	-13 ± 1


From NCC1(C=O)CS1
NCC(=C=O)CS	54 ± 2	7 ± 1
NC/C(C=O)=C/S	54 ± 2	2 ± 1
NCC(C=O)C=S	57 ± 1	8 ± 1
C=C(CN)SC=O	59 ± 2	2 ± 1